Lowest calculated barriers found (gas phase, electronic energies; reactants and products apart; closed-shell steps only)

# CC1=CCCN2O[C@H](Cl)S[C@H]12

| product | reaction energy (kcal/mol) | barrier (kcal/mol) |
|---|---|---|
| CC1=CN(OC(S)Cl)CC=C1 | 16.9 ± 0.8 | 43.0 ± 0.8 |
| CC1=CCN(CCl)C1SC=O | -32.7 ± 0.8 | 58.8 ± 0.8 |
| CC1=C[C@H]2CN2[C@@H]1SC=O.Cl | -3.0 ± 0.8 | 71.4 ± 0.8 |

# CSC1=CC[NH+]1[BH-]1C(=N)[SiH]1C

| product | reaction energy (kcal/mol) | barrier (kcal/mol) |
|---|---|---|
| CSC1=CCN1B[SiH](C)C=N | -41.6 ± 0.8 | 43.3 ± 0.8 |

# CC1=NOCC(C)(Cl)N1

| product | reaction energy (kcal/mol) | barrier (kcal/mol) |
|---|---|---|
| CC1=NC(C)=NOC1.Cl | 16.1 ± 0.6 | 26.8 ± 0.6 |
| C=C1NOCC(C)(Cl)N1 | 16.4 ± 0.6 | 66.4 ± 0.6 |
| C=C(C)Cl.CC(=N)N=O | 47.7 ± 0.7 | 72.9 ± 0.7 |
| C=C(Cl)CO/N=C(/C)N | 14.8 ± 0.6 | 82.3 ± 0.6 |

# CC(=N)C(C)Cl.CC(O)C(=N)O

| product | reaction energy (kcal/mol) | barrier (kcal/mol) |
|---|---|---|
| C=C(N[C@](N)(O)[C@H](C)O)[C@@H](C)Cl | -7.4 ± 0.8 | 37.4 ± 0.8 |

# C1OC2(CS2)O1.CN1CCC1=S

| product | reaction energy (kcal/mol) | barrier (kcal/mol) |
|---|---|---|
| CN1CCC2(CSC1=S)OCO2 | -43.0 ± 0.8 | 64.0 ± 0.9 |

# CO[C@H]1P[C@@H]2C[C@@H]21

| product | reaction energy (kcal/mol) | barrier (kcal/mol) |
|---|---|---|
| C1=P[C@@H]2C[C@H]12.CO | 19.1 ± 0.5 | 52.6 ± 0.5 |
| CO[C@H]1P=C[C@@H]1C | -10.7 ± 0.5 | 64.9 ± 0.6 |

# O=C1C2=CCSC1CC2

| product | reaction energy (kcal/mol) | barrier (kcal/mol) |
|---|---|---|
| C1=C[C@]23CC[C@H](S1)[C@H]2O3 | 24.8 ± 0.6 | 68.4 ± 2.1 |
| OC1=C2CCC1=CCS2 | 41.7 ± 0.6 | 77.4 ± 0.6 |

# O=C1CCOCC1=S

| product | reaction energy (kcal/mol) | barrier (kcal/mol) |
|---|---|---|
| C=C(S)C(=O)CC=O | -3.9 ± 0.6 | 52.5 ± 0.6 |
| O=C1CCOC=C1S | -12.6 ± 0.6 | 57.5 ± 0.6 |
| C=CC(=O)C(=S)CO | 5.7 ± 0.6 | 64.0 ± 0.6 |
| OC1=CCOCC1=S | -4.0 ± 0.6 | 67.4 ± 0.6 |

# CCC(C)(CP)PC

| product | reaction energy (kcal/mol) | barrier (kcal/mol) |
|---|---|---|
| C=C(CC)CP.CP | 24.2 ± 0.6 | 69.3 ± 0.6 |
| CCC(C)=[PH](C)PC | 27.6 ± 0.6 | 85.8 ± 0.6 |
| CC/C(C)=P\C.CP | 18.3 ± 0.6 | 87.8 ± 0.6 |
| C/P=C(\C)CP.CC | 18.3 ± 0.6 | 89.4 ± 0.6 |

# OC/N=C1\CCN1

| product | reaction energy (kcal/mol) | barrier (kcal/mol) |
|---|---|---|
| C=O.N=C1CCN1 | 16.8 ± 0.5 | 45.9 ± 0.5 |
| C=C.N=C=NCO | 16.7 ± 0.5 | 58.4 ± 0.6 |
| OCNC1=NCC1 | -2.9 ± 0.5 | 59.8 ± 0.5 |
| C=NC1=CCN1.O | 28.2 ± 0.5 | 60.0 ± 0.5 |

# C=C(S)/C=C1/OC1(C=[OH+])[SiH-]C

| product | reaction energy (kcal/mol) | barrier (kcal/mol) |
|---|---|---|
| C=C(S)/C=C1/O[C@]12[C@@H](O)[Si@H]2C | -19.1 ± 0.8 | 0.7 ± 0.8 |
| C=C(S)/C=C(O)\C(C=O)=[SiH]/C | -65.2 ± 0.8 | 6.6 ± 0.8 |

# CC(=C=O)[C@H]1O[C@H]1CCN

| product | reaction energy (kcal/mol) | barrier (kcal/mol) |
|---|---|---|
| CC1=CC(CCN)OC1=O | -50.8 ± 0.7 | 29.3 ± 0.7 |
| C[C@]12C(=O)O[C@H]1[C@H]2CCN | -13.9 ± 0.7 | 48.5 ± 2.1 |
| CC(=C=O)CC(=O)CCN | -26.2 ± 0.7 | 48.8 ± 2.1 |
| CC(=C=O)C(O)/C=C/CN | -10.1 ± 0.7 | 62.9 ± 0.7 |
| CC(=C=O)C(=O)CCCN | -32.5 ± 0.7 | 64.5 ± 2.1 |